Partners for CCC(=O)OC: lowest calculated barriers found (gas phase, no zero-point energy; reactants and products apart; closed-shell steps only)

barrier and reaction energy in kcal/mol
methyl vinyl ether → CCC(=O)O.COC1CC1   56.6 ± 0.4   0.7 ± 0.4
water → CCC(O)(O)OC   43.0 ± 0.3   4.2 ± 0.3
hydrogen fluoride → CCC(O)(F)OC   30.6 ± 0.5   2.2 ± 0.5
cyclopentadiene → CCC(=O)OCC1C=CCC1   62.1 ± 0.5   -20.7 ± 0.4
silane → CCC(OC)O[SiH3]   38.5 ± 0.5   -22.7 ± 0.5
nitric acid → C/C=C(/O)OC.O=[N+]([O-])O   24.5 ± 0.7   29.1 ± 0.7
formonitrile oxide → CCC1(OC)OC=NO1   22.4 ± 0.6   -25.1 ± 0.6